Calculated reaction energies (electronic energies, gas phase; relative to the pair in contact; products in contact; machine-learned potential)

Reactions of FC(F)c1ccco1.[OH-]
- FC(F)c1[c-]cco1.O: ΔE 0.05 ± 0.03 eV
- FC(F)c1cc[c-]o1.O: ΔE 0.06 ± 0.03 eV
- F[C-](F)c1ccco1.O: ΔE 0.25 ± 0.03 eV
- FC(F)c1c[c-]co1.O: ΔE 0.21 ± 0.03 eV

Reactions of C=[NH2+].NCC=O
- C=N.[NH3+]CC=O: ΔE 0.03 ± 0.02 eV

Reactions of C=[O+]C.O=CC=O
- C=[O+]COCC=O: ΔE -0.05 ± 0.01 eV
- C/[O+]=C/C=O.C=O: ΔE 0.56 ± 0.01 eV
- C/[O+]=C\O/C=C\O: ΔE -1.01 ± 0.01 eV

Reactions of O=CCc1ccccc1.[OH-]
- O.O=[C-]Cc1ccccc1: ΔE 0.19 ± 0.02 eV
- O.O=CCc1c[c-]ccc1: ΔE 0.64 ± 0.02 eV
- OCc1ccccc1.[CH-]=O: ΔE 1.52 ± 0.02 eV